Calculated relative energies of isomers, kJ/mol (gas phase, no zero-point energy; best shapes found; machine-learned potential, ±3 kJ/mol)

C=C(F)/C=N\C=C=O  0
FC1=CN=CC12CO2  34
FC12C=NC=C1CO2  79
FC1N=CC2=C1CO2  115
FC12C=NC=C1OC2  118

CSOC1OO1  0
O=S1CC1OO  23
CS(=O)C1OO1  45
CS(=O)/C=[O+]/[O-]  165

CC(C)=NOC(=N)C(C)(N)S  0
CC(C)=NOC(=[NH2+])C(C)(N)[S-]  59
CC(C)=NOC(=N)C(C)([NH3+])[S-]  59
[CH2-]C([NH3+])(S)C(=N)ON=C(C)C  265

OC(F)(Cl)C12CP1(Br)=N2  0
[O-][N+]1=C(C(F)Cl)CP1Br  180
ON1/C(=C(/F)Cl)CP1Br  204

C[SiH2][C@@H]1C=N[C@H](C)C1  0
C[SiH2][C@H]1C=C[C@@H](C)N1  48
C=C/C=C\C(N)[SiH2]C  98
C[SiH2][C@@H]1N[C@@]2(C)C[C@@H]12  163

CC1=CCC(C)(N)N1O  0
C=C1N[C@H](C)[C@@H](C)N1O  25
C=CC(C)N(O)C(=C)N  100

CC(=O)/C(=C\O)C(O)S  0
C/C(O)=C(/C=O)C(O)S  11
CC(=O)/C(=C/O)C(O)S  12
CC1=C([C@H](O)S)[C@H](O)O1  126

FC(F)C1OO1  0
F[C@H]1OO[C@@H]1F  4
OOC=C(F)F  38
[O-]/[O+]=C\C(F)F  120

CC1(C)CNCC=C1N  0
C=NCCC(N)=C(C)C  70
C=NC/C=C(/N)C(C)C  80

C=C(C)C(C)NC(=N)C=S  0
C=C(C)[C@H](C)NC1=N[C@@H]1S  112
C=C(C)C(C)N[C]/N=C\S  135